N#CCN=C=N with 6 partners: lowest computed barriers found (gas phase, electronic energies; reactants and products apart; ±0.7 kcal/mol)

| partner | products | barrier (kcal/mol) | reaction energy (kcal/mol) |
|---|---|---|---|
| formic acid | N#CCNC#N.O=CO | 9.4 | -1.9 |
| nitrone | CN1CN=C(CN=C=N)O1 | 11.1 | -26.1 |
| 2-methoxybutadiene | C=CC(C)(N=C=NCC#N)OC | 28.0 | -15.2 |
| vinyl alcohol | N#C/C=N/C(=N)CCO | 31.1 | -20.3 |
| cyclopentadiene | N#C/C=N\C(=N)C1CC=CC1 | 32.6 | -16.6 |
| methylamine | CNC(=N)CN=C=N | 46.8 | -18.6 |